Loss of ethane, calculated reaction energy (electronic energies, gas phase; products apart; closed-shell steps only; from a machine-learned potential, ±0.6 kcal/mol)

(reaction energy; kcal/mol)
C=C(C)C(N)(S)CC>>C=C(C)C(N)=S.CC  +2
CC/C(=N\S)OC>>CC.C[O+]=C=N[S-]  +49
C/C=N/[C@@H](CC)[C@@H](S)CC>>C/C=N/C(C=S)CC.CC  +22
CCB(N=C1CCC1)NC>>CC.CN=BN=C1CCC1  +35
CCC(O)SC(F)F>>CC.O=CSC(F)F  +11
CCC(C)(CS)CBr>>C/C(=C\S)CBr.CC  +21
CCC(CCS)N[SiH3]>>CC.[SiH3]/N=C/CCS  +22
C=CCC(N)(CC)CCC>>C=CC/C(N)=C/CC.CC  +16
CCC(C)([SiH3])C[SiH3]>>C/C([SiH3])=C\[SiH3].CC  +19
CCC(CCS)N[SiH3]>>CC.[SiH3]/N=C\CCS  +23
C=CCC(N)(CC)CCC>>C=C/C=C(/N)CCC.CC  +12
CCC(C)([SiH3])C[SiH3]>>C=C([SiH3])C[SiH3].CC  +19